Calculated reactions, lowest barriers found (gas phase, electronic energies; products apart; machine-learned potential)

reaction, barrier, reaction energy (kcal/mol)
C#CN(/C=N/N)CC>>C=C.C=C=N/C=N/N,52.2 ± 0.6,+12.7 ± 0.6
C#CN(/C=N/N)CC>>C#CN(/[C-]=N/[NH3+])CC,53.0 ± 0.6,+46.3 ± 0.6
C#CN(/C=N/N)CC>>C#C/N=C/NN.C=C,54.6 ± 0.6,+19.2 ± 0.6
C#CN(/C=N/N)CC>>C=C1C(N=N)N1CC,73.3 ± 0.6,+8.7 ± 0.6
CC(=O)C1=C(C)N1>>C=C1N/C1=C(\C)O,39.0 ± 0.5,-3.8 ± 0.5
CC(=O)C1=C(C)N1>>C=C1[NH2+]/C1=C(/C)[O-],56.3 ± 0.5,+6.1 ± 0.5
CC(=O)C1=C(C)N1>>C.CC1=NC1=C=O,65.7 ± 0.5,+12.8 ± 0.5
CC(=O)C1=C(C)N1>>CC(=O)C1N=C1C,81.7 ± 2.1,-33.9 ± 0.5